Lowest calculated barriers found (gas phase, no zero-point energy; products apart; ±0.7 kcal/mol)

# C=CC(O)O/C=C\F

| product | barrier (kcal/mol) | reaction energy (kcal/mol) |
|---|---|---|
| O=CC(F)C/C=C/O | 29.1 | -17.5 |
| C=CC=O.O=CCF | 36.7 | 0.4 |
| C=CC=O.O/C=C\F | 43.3 | 6.4 |
| C/C=C/O.O=C=CF | 50.4 | 21.6 |

# C=CC(O/C=C\C#N)[N+](=O)[O-]

| product | barrier (kcal/mol) | reaction energy (kcal/mol) |
|---|---|---|
| N#C/C=C\O/C=C/CON=O | 35.9 | 0.2 |
| C=C[C@H]1O[C@H]2ON1O[C@H]2C#N | 40.5 | 1.1 |
| C=CC(O/C=C\C#N)ON=O | 51.7 | -3.4 |
| C=C=CO/C=C\C#N.O=NO | 57.4 | 29.6 |
| C=C/C(O/C=C\C#N)=[N+](/[O-])O | 65.1 | 9.0 |

# C=CC(O/C=C\OC(C)=O)OC(C)=O

| product | barrier (kcal/mol) | reaction energy (kcal/mol) |
|---|---|---|
| CC(=O)O/C=C\O/C=C/COC(C)=O | 41.6 | 2.3 |